Calculated reactions (gas phase, no zero-point energy; relative to separate molecules; closed-shell steps only)

# C[C@@H]1CCC(=O)O[C@@H]1N
  CC(C=O)CCC(N)=O   barrier 43.1 ± 0.6 kcal/mol
  CC(C=N)CCC(=O)O   barrier 43.3 ± 0.6 kcal/mol
  CC(CCC=O)C(N)=O   barrier 62.2 ± 0.6 kcal/mol
  C[C@@H]1CC[C@]2(O)N[C@H]1O2   barrier 67.0 ± 0.6 kcal/mol
  C[C@@H]1CC=C(O)O[C@@H]1N   barrier 72.6 ± 0.6 kcal/mol  ([1,3] hydrogen shift)


# C=C(CCl)PC.C=CC(F)CBr
  C/P=C(/CCl)C[C@@H](C)[C@@H](F)CBr   barrier 24.9 ± 0.8 kcal/mol  (addition)
  C/P=C(\CCl)CCCC(F)CBr   barrier 25.4 ± 0.8 kcal/mol  (addition)
  CP/C(=C/Cl)CCCC(F)CBr   barrier 33.4 ± 0.8 kcal/mol  (addition)
  CPC(CCl)CC/C=C(/F)CBr   barrier 37.3 ± 0.8 kcal/mol  (addition)
  C=C(CCl)P(C)[C@@H](C)[C@H](F)CBr   barrier 44.6 ± 0.8 kcal/mol  (addition)
  C=C[C@@](F)(CBr)C[C@@H](CCl)PC   barrier 79.8 ± 0.9 kcal/mol  (addition)


# C=CC(=O)[BH2-]C(=C=[OH+])N1CS1
  C=CC(=O)B/C(=C/O)N1CS1   barrier 1.3 ± 0.8 kcal/mol  ([1,3] hydrogen shift)
  C=CC1=[O+][BH-]1C([C]O)N1CS1   barrier 9.2 ± 0.8 kcal/mol


# CC1=C[C@@H](N)[C@@H](F)O1
  CC(=O)[C@@H]1[C@@H](N)[C@H]1F   barrier 70.2 ± 0.6 kcal/mol  ([1,3] shift of a group)
  CC(=O)/C=C(/N)CF   barrier 71.8 ± 0.6 kcal/mol
  C=C1C=CC(F)O1.N   barrier 76.3 ± 0.6 kcal/mol  (loss of ammonia)
  C=C=C[C@@H](N)[C@H](O)F   barrier 83.3 ± 0.6 kcal/mol


# C#CC1=C2OCCC2N1
  C#CC(=N)C1=CCCO1   barrier 23.7 ± 0.6 kcal/mol  (ring opening)


# CCC[Si]1(C=O)CC1
  C=C/[Si](=C\O)CCC   barrier 55.0 ± 0.6 kcal/mol
  C=C[SiH](C=O)CCC   barrier 62.1 ± 2.1 kcal/mol
  C/C=[Si](\C=O)CCC   barrier 67.2 ± 0.6 kcal/mol
  C/C=[Si](/C=O)CCC   barrier 68.8 ± 2.1 kcal/mol
  CC[Si@@]1(C=O)C[C@H]1C   barrier 69.1 ± 2.1 kcal/mol
  CC/C=[Si](/C=O)CC   barrier 72.9 ± 2.1 kcal/mol
  OC1CCC[Si]12CC2   barrier 82.6 ± 0.6 kcal/mol


# C[C@@H]1N[C@H]1/C(O)=C(/Br)CO
  CC(=N)/C=C(/O)C(Br)CO   barrier 58.4 ± 2.1 kcal/mol


# C#C/N=C(\C)S
  C#CNC(C)=S   barrier 28.1 ± 0.4 kcal/mol  ([1,3] hydrogen shift)


# C=C1CC=C1C(C)ON
  C=C1CC([NH2+][O-])/C1=C/C   barrier 35.5 ± 0.6 kcal/mol  ([2,3] sigmatropic shift)
  C=C=C(C=C)C(C)ON   barrier 40.4 ± 0.6 kcal/mol  (ring opening)
  C=C1CC/C1=C/C.N=O   barrier 46.1 ± 0.7 kcal/mol
  CC1=CC=C1C(C)ON   barrier 86.9 ± 0.6 kcal/mol  ([1,3] hydrogen shift)


# C=CC1=C(C)S1.N#COCN1NO1
  C=CC(=S)C1(C)N=C1OCN1NO1   barrier 18.8 ± 0.9 kcal/mol
  C=CC1=[S+]C1C.N#COCN1[N-]O1   barrier 27.7 ± 2.2 kcal/mol  (hydrogen transfer between molecules)


# CCCN(O)/C(C)=C/O
  CCC/N=C(\C)C(O)O   barrier 39.0 ± 0.6 kcal/mol  ([1,3] shift of a group)
  C/C(CO)=N/O.C=CC   barrier 51.7 ± 0.7 kcal/mol  (loss of propene)
  CC/C=N/C(C)=C/O.O   barrier 61.0 ± 0.6 kcal/mol  (loss of water)


# C/C=C(/F)C(C)=C=O
  C=C/C(F)=C(/C)C=O   barrier 30.4 ± 0.6 kcal/mol  ([1,5] hydrogen shift)